Hydrogen shift, calculated barrier and reaction energy (electronic energies, gas phase; closed-shell steps only; from a machine-learned potential)

barrier, reaction energy in kcal/mol
- Nc1ccc(CC(=O)/C=C\O)cc1 → N=C1C=CC(CC(=O)/C=C\O)=CC1: 81.9 ± 0.9, 27.1 ± 0.9
- C=C1CCN=C(C)C1=S → C=C1CC=[N+]=C(C)C1[S-]: 58.9 ± 0.7, 48.0 ± 0.6
- C=C=C1N[SiH2]C2N=C12 → C=C=C1[N-][SiH2]C2[NH+]=C12: 68.8 ± 0.6, 40.9 ± 0.6
- NOC1=CNC=CC1 → NOC1=C[NH2+]C=C[CH-]1: 57.4 ± 0.6, 44.7 ± 0.6
- C=C=C1N[SiH2]C2N=C12 → C=C=C1N[SiH-]C2[NH+]=C12: 40.5 ± 0.6, 31.1 ± 2.1
- C=C(C#N)C1=NNCC(=S)O1 → C=C(C#N)C1=[O+]C([S-])CN=N1: 73.0 ± 2.1, 53.9 ± 2.2
- C#C[C@@H]1[C@@H](C)CNN1C → C#CC1C(C)[CH-]N[NH+]1C: 76.4 ± 0.6, 73.9 ± 0.6
- C=C(C#N)C1=NNCC(=S)O1 → C=C(C#N)C1=[NH+]NC=C([S-])O1: 76.2 ± 0.8, 44.7 ± 2.2
- C/N=C\B1CCO1 → C/N=C\[BH-]1CC=[O+]1: 62.1 ± 0.5, 30.8 ± 0.5
- CC1=NC(=O)CN2C=C12 → CC1=NC([O-])=C[N+]2=C1C2: 43.1 ± 0.6, -16.0 ± 0.6